Isomers, calculated energies in kcal/mol (gas phase, no zero-point energy; best shapes found; from a machine-learned potential, ±0.6 kcal/mol)

C=C(CC[SiH2]S)CNC < CNC[C@H]1CS[C@H]([SiH3])C1 < CNC[C@]1(C)C[C@H]([SiH3])S1 < C=C(CNC)CC([SiH3])S
0.0, 7.0, 18.9, 26.0

CC(=O)OCC1(C)CC(=O)N(C)C1 < CC(=O)OCN(C)C(=O)C=C(C)C < C=C(C)CC(=O)N(C)COC(C)=O
0.0, 18.7, 21.3